Calculated reactions (gas phase, no zero-point energy; relative to separate molecules; products apart, ions in contact; closed-shell steps only)

C=N[C:1](C=[C:3]=C(N=[CH2:4])NC)=[CH2:2] → C=N[C:1]12C=[C:3]1C(NC)=N[CH2:4][CH2:2]2 (rearrangement): formed C1-C3, C2-C4; Ea = 131 ± 3 kJ/mol; ΔE = -5 ± 3 kJ/mol

C=N[C:1](=C)[CH:2]=C=C(N=[CH2:3])NC → C=N[C:1](=C)[CH2:3]/N=C(\C#[CH:2])NC ([1,5] shift of a group): broken C1-C2; formed C1-C3; Ea = 194 ± 3 kJ/mol; ΔE = -23 ± 3 kJ/mol

C[C@:1]12[CH2:2]C=C(O)[C@@:3]1(O)[CH2:4]2 → C[C:1](/[C:3](O)=C(/O)C=[CH2:2])=[CH2:4] (rearrangement): broken C1-C2, C3-C4; Ea = 218 ± 9 kJ/mol; ΔE = +22 ± 2 kJ/mol

C[C@@:1]12C[C@:4]1(O)C(O)=[CH:3][CH2:2]2 → C[C:1]1=[CH:2][CH2:3]C(O)=[C:4](O)C1 (rearrangement): broken C1-C4, C2-H5; formed C3-H5; Ea = 225 ± 2 kJ/mol; ΔE = -66 ± 2 kJ/mol

C[C@]12CC=C(O)[C@@:1]1([OH:2])[CH2:3]2 → CC1([CH3:3])CC=C(O)[C:1]1=[O:2] (rearrangement): broken C1-C3, O2-H4; formed C3-H4; Ea = 231 ± 8 kJ/mol; ΔE = -121 ± 2 kJ/mol

OC1=[CH:3]C[C@:2]2([CH3:1])C[C@:4]12O → OC1=[C:4](O)C[C:2](=[CH2:1])C[CH2:3]1 (rearrangement): broken C1-H5, C2-C4; formed C3-H5; Ea = 261 ± 2 kJ/mol; ΔE = -50 ± 2 kJ/mol

O=C(F)C1CCC(=[O:1])[NH:2]1 → O=C(F)C1CCC([OH:1])=[N:2]1 ([1,3] hydrogen shift): broken N2-H3; formed O1-H3; Ea = 218 ± 3 kJ/mol; ΔE = +46 ± 3 kJ/mol

O=C(F)C1C[CH2:2]C(=[O:1])N1 → O=C(F)C1C[CH:2]=C([OH:1])N1 ([1,3] hydrogen shift): broken C2-H3; formed O1-H3; Ea = 323 ± 3 kJ/mol; ΔE = +103 ± 3 kJ/mol

O=C1CC[CH:1](C(F)=[O:2])N1 → O=C1CC/[C:1](=C(/F)[OH:2])N1 ([1,3] hydrogen shift): broken C1-H3; formed O2-H3; Ea = 337 ± 3 kJ/mol; ΔE = +90 ± 3 kJ/mol

O=C(F)C1C[CH2:2][C:1](=O)[NH:3]1 → O=C(F)C(C[CH:2]=[C:1]=O)[NH2:3] (rearrangement): broken C1-N3, C2-H4; formed N3-H4; Ea = 352 ± 3 kJ/mol; ΔE = +143 ± 3 kJ/mol

O=C(F)C1C[CH2:2][C:1](=O)[NH:3]1 → O=C(F)C(C[CH3:2])[N:3]=[C:1]=O (rearrangement): broken C1-C2, N3-H4; formed C2-H4; Ea = 427 ± 3 kJ/mol; ΔE = +46 ± 3 kJ/mol

C/[CH:2]=C(/O)N=[S:3].CON(PC)[SH:1] → CON(PC)[S:1][S:3]/N=C(\O)[CH2:2]C (addition): broken S1-H4; formed S1-S3, H4-C2; Ea = 78 ± 9 kJ/mol; ΔE = -213 ± 9 kJ/mol

C/[CH:2]=C(/O)N=S.CON(PC)[SH:1] → CON(PC)[S-:1].C[CH2:2]C(O)=[N+]=S (hydrogen transfer between molecules): broken S1-H3; formed H3-C2; Ea = 88 ± 9 kJ/mol; ΔE = -77 ± 9 kJ/mol

N[C@H]1[C@H](O)O[C@@H:1]([Br:2])[CH2:3]N1O → N[C@H]1[C@H](O)O[CH:1]=[CH:3]N1O.[BrH:2] (loss of hydrogen bromide): broken C1-Br2, C3-H4; formed Br2-H4; Ea = 190 ± 3 kJ/mol; ΔE = +89 ± 3 kJ/mol

N[C@@H]1N(O)C[C@H](Br)[O:3][C@H:1]1[OH:2] → N[C@H](N(O)C[C@H](Br)[OH:3])[CH:1]=[O:2] (rearrangement): broken C1-O3, O2-H4; formed O3-H4; Ea = 219 ± 3 kJ/mol; ΔE = +30 ± 3 kJ/mol

N[C@H]1[C@H](O)O[C@@H](Br)[CH2:1][N:2]1[OH:3] → N[C@H]1[C@H](O)O[C@@H](Br)[CH:1]=[N:2]1.[OH2:3] (loss of water): broken C1-H4, N2-O3; formed O3-H4; Ea = 259 ± 3 kJ/mol; ΔE = -93 ± 3 kJ/mol

N[C@H:1]1[C@H](O)O[C@@H](Br)C[N:2]1[OH:3] → N[C:1]1=[N:2]C[C@H](Br)O[C@H]1O.[OH2:3] (loss of water): broken C1-H4, N2-O3; formed O3-H4; Ea = 282 ± 3 kJ/mol; ΔE = -133 ± 3 kJ/mol

N[C@H:1]1[C@H](O)O[C@@H](Br)C[N:2]1[OH:3] → N[C@:1]1([OH:3])[C@H](O)O[C@@H](Br)C[NH:2]1 (rearrangement): broken C1-H4, N2-O3; formed C1-O3, N2-H4; Ea = 322 ± 3 kJ/mol; ΔE = -169 ± 3 kJ/mol

N[C@@H:1]1N(O)C[C@H](Br)[O:3][C@H:2]1O → N/[C:1](N(O)CC(Br)[OH:3])=[CH:2]\O (rearrangement): broken C1-H4, C2-O3; formed O3-H4; Ea = 323 ± 3 kJ/mol; ΔE = +66 ± 3 kJ/mol

C1C[C:2]([NH2:1])([Cl:3])N1 → C1C[C:2](=[NH:1])N1.[ClH:3] (loss of hydrogen chloride): broken N1-H4, C2-Cl3; formed Cl3-H4; Ea = 31 ± 2 kJ/mol; ΔE = +37 ± 2 kJ/mol

N[C:1]1([Cl:2])CCN1 → N[C:1]1=[NH+]CC1.[Cl-:2] (dissociation): broken C1-Cl2; Ea = 31 ± 2 kJ/mol; ΔE = -5 ± 2 kJ/mol

N[C:1]1([Cl:2])C[CH2:3][NH:4]1 → N[C:1](C[CH2:3][Cl:2])=[NH:4] (rearrangement): broken C1-Cl2, C3-N4; formed Cl2-C3; Ea = 233 ± 2 kJ/mol; ΔE = -77 ± 2 kJ/mol

C1C[NH:4][C:2]1([NH2:1])[Cl:3] → C1C[N:4]=[C:2]1[NH2:1].[ClH:3] (loss of hydrogen chloride): broken N1-H5, C2-Cl3, N4-H6; formed N1-H6, Cl3-H5; Ea = 258 ± 2 kJ/mol; ΔE = +41 ± 2 kJ/mol

CCC(CO)(CNS)[CH2:1][CH2:2][Cl:3] → CCC(CO)(CNS)[CH:1]=[CH2:2].[ClH:3] (loss of hydrogen chloride): broken C1-H4, C2-Cl3; formed Cl3-H4; Ea = 254 ± 3 kJ/mol; ΔE = +78 ± 3 kJ/mol

CC[C:1](CCCl)(CNS)[CH2:2][OH:3] → CC[CH:1](CCCl)CNS.[CH2:2]=[O:3] (loss of formaldehyde): broken C1-C2, O3-H4; formed C1-H4; Ea = 396 ± 3 kJ/mol; ΔE = +84 ± 3 kJ/mol

CC[C:1](CO)(CCCl)[CH2:2][NH:3]S → CC[CH:1](CO)CCCl.S[N:3]=[CH2:2] (fragmentation): broken C1-C2, N3-H4; formed C1-H4; Ea = 427 ± 3 kJ/mol; ΔE = +80 ± 3 kJ/mol

C[CH2:1][C:2](CO)(CCCl)[CH2:3][NH:4]S → C[CH2:1][CH2:3][C:2](CO)(CCCl)[NH:4]S (rearrangement): broken C1-C2, C3-N4; formed C1-C3, C2-N4; Ea = 466 ± 3 kJ/mol; ΔE = -2 ± 3 kJ/mol

C1CC(=[CH2:1])N([NH2:2])C1 → C1CC([CH3:1])=[N+]([NH-:2])C1 ([1,4] hydrogen shift): broken N2-H3; formed C1-H3; Ea = 167 ± 2 kJ/mol; ΔE = +35 ± 2 kJ/mol

C=C1CC[CH2:1][N:2]1[NH2:3] → C=C1CC[CH:1]=[N:2]1.[NH3:3] (loss of ammonia): broken C1-H4, N2-N3; formed N3-H4; Ea = 235 ± 9 kJ/mol; ΔE = -44 ± 2 kJ/mol

N[N:4]1C(=[CH2:1])C[CH2:2][CH2:3]1 → N/[N:4]=C(/C[CH:2]=[CH2:3])[CH3:1] (rearrangement): broken C2-H5, C3-N4; formed C1-H5; Ea = 316 ± 9 kJ/mol; ΔE = +22 ± 2 kJ/mol

NN1C(=[CH2:1])[CH2:2][CH2:3][CH2:4]1 → NN(C([CH3:1])=[CH2:2])[CH:4]=[CH2:3] (rearrangement): broken C2-C3, C4-H5; formed C1-H5; Ea = 401 ± 9 kJ/mol; ΔE = +63 ± 2 kJ/mol

C=C1CC[CH2:1][N:2]1[NH2:3] → C=C(CC[CH3:1])[N:2]=[NH:3] (rearrangement): broken C1-N2, N3-H4; formed C1-H4; Ea = 478 ± 2 kJ/mol; ΔE = +41 ± 2 kJ/mol